Calculated reaction energies (gas phase, no zero-point energy; relative to the pair in contact; machine-learned potential, ±0.5 kcal/mol)

C=CCBr.CC#[O+]
1. C/C=[O+]/C/C=C/Br; reaction energy -7.7 kcal/mol
2. C=C=[O+]CCCBr; reaction energy 14.7 kcal/mol